Loss of bromide: 6 computed examples (gas phase, electronic energies; relative to separate molecules; products in contact; closed-shell steps only)

(reaction energy, barrier; kcal/mol)
COC[C@@H]1[C@@H](Br)[C@@]1(C)N | COC/C=C/C(C)=[NH2+].[Br-] | -8.0 ± 0.7 | 22.7 ± 0.6
Br.COC(=O)OC[Si](C)(C)C | CO.C[Si](C)(C)COC#[O+].[Br-] | 76.6 ± 2.1 | 80.8 ± 2.2
Br.COC(=O)OC | CO.COC#[O+].[Br-] | 78.0 ± 2.1 | 82.0 ± 2.1
COC[C@@H]1[C@@H](Br)[C@@]1(C)N | COCC1=CC1(C)[NH3+].[Br-] | 25.9 ± 0.7 | 61.8 ± 0.6
Br.COC(=O)OCc1ccc(OC)cc1 | COc1ccc(CO)cc1.C[O+]=C=O.[Br-] | 76.8 ± 2.3 | 84.9 ± 2.3
Br.COC(=O)OCCCO | C[O+]=C=O.OCCCO.[Br-] | 77.0 ± 2.1 | 80.6 ± 2.1